Hydrogen shift, calculated (electronic energies, gas phase; closed-shell steps only)

barrier, reaction energy in kcal/mol
- CC1=NN(C(C)(C)O)CN1 → CC1=N[NH+](C(C)(C)O)C[N-]1: 54.9 ± 0.7, 17.6 ± 0.7
- CN1CNC(=O)C(N)C1 → C[NH+]1CN=C([O-])C(N)C1: 61.9 ± 0.6, 35.7 ± 0.6
- C=NC1=NCCN(CC)C1=N → C=NC1=C([NH-])[NH+](CC)CC=N1: 62.0 ± 0.8, 39.2 ± 0.8
- C/N=c1\cc[nH][nH]1 → C/N=C1\CC=[NH+][N-]1: 63.5 ± 0.5, 15.1 ± 0.5
- C=C1CC(N)=C(CCl)NN1C → C=C1[CH-]C(N)=C(CCl)N[NH+]1C: 66.2 ± 0.8, 34.4 ± 0.8
- COC1OC=C(CP)O1 → COC1=[O+][C-](CP)CO1: 73.8 ± 0.6, 52.4 ± 2.1
- S[C@@]12CNN(CC[C@H]1Cl)C2 → S[C@]12[CH-]N(CC[C@H]1Cl)[NH2+]C2: 77.6 ± 0.7, 69.6 ± 0.7
- CCCN1CCCN1 → CCC[NH+]1C[CH-]CN1: 78.6 ± 0.6, 71.5 ± 0.6
- C[C@@H]1C[C@@H]2CC[C@@]1(C=O)N2 → C[C@@H]1C[C@@H]2[CH-]C[C@@]1(C=O)[NH2+]2: 78.6 ± 0.7, 75.8 ± 0.7
- C[C@@H]([C@@H](C)N)[C@H]1CCCN1 → C[C@@H]([C@@H](C)N)[C@H]1C[CH-]C[NH2+]1: 78.8 ± 0.7, 65.9 ± 0.7
- C[C@@H]1[C@H]2O[C@]1(F)CS2 → C[C-]1[C@H]2[OH+][C@]1(F)CS2: 79.0 ± 0.6, 75.3 ± 0.6
- C=c1nc(NCS)c(=C)[nH]1 → C=c1[n-]c(=C)/c(=[NH+]/CS)[nH]1: 94.7 ± 0.7, 27.3 ± 0.7